Computed reactions and their energies (gas phase, no zero-point energy; relative to separate molecules; products apart, ions in contact; closed-shell steps only; machine-learned potential)

C=C(CF)/C(N)=C\O

| product | reaction energy (kcal/mol) |
|---|---|
| C/C(CF)=C(/N)C=O | -16 ± 1 |
| C=C(CF)C(=N)CO | -5 ± 1 |

* * *

C#CC(N)F.S=c1occs1

| product | reaction energy (kcal/mol) |
|---|---|
| C#C[C@@H](F)N[C@]1(S)OC=CS1 | 3 ± 1 |
| NC(F)=C=CSC1OC=CS1 | -2 ± 1 |
| NC(F)=C=CC1(S)OC=CS1 | -1 ± 1 |
| C#CC(F)NC(=S)S/C=C\O | -9 ± 1 |
| C#CC(F)NC(=S)O/C=C\S | -4 ± 1 |

* * *

C#CC(=S)C1CC=C(S)O1

| product | reaction energy (kcal/mol) |
|---|---|
| C#C[C@]1(S)[C@@H]2C[C@H]1C(=S)O2 | 4 ± 1 |
| C#CC(=S)[C@@H]1C[C@H]1C(=O)S | -8 ± 1 |
| C=C=C([S-])C1C=CC(=[SH+])O1 | 26 ± 2 |
| C#CC1=CCC(C(=O)S)S1 | -26 ± 1 |
| S[C@@]12C=C=C3S[C@@H]1C[C@H]3O2 | 35 ± 1 |

* * *

C[C-]1[S+]2OC12F.Cc1co[nH]on1O

| product | reaction energy (kcal/mol) |
|---|---|
| C=C1[C@@H]([C@]2(C)SO[C@H]2F)ONON1O | -27 ± 1 |

* * *

C/C=C(/C=C(/C)N)CC

| product | reaction energy (kcal/mol) |
|---|---|
| CCC(=CC(C)=N)CC | -1 ± 1 |

* * *

CC(=S)C(C)CO

| product | reaction energy (kcal/mol) |
|---|---|
| C/C=C(\C)S.C=O | 23 ± 1 |
| C=C(S)C(C)CO | 4 ± 1 |
| C/C(S)=C(/C)CO | 4 ± 1 |
| C=C(C)C(C)=S.O | 8 ± 1 |
| C=O.CCC(C)=S | 19 ± 1 |

* * *

CN(C)C#CS.OC1NNP1F

| product | reaction energy (kcal/mol) |
|---|---|
| CN(C)[C-]1C(S)=P2(F)N[NH+]1C2O | 2 ± 1 |
| CN(C)C#C[S-].[NH+]#P(F)C(N)O | -4 ± 2 |

* * *

C=CC(O)CCl.O=C1OC1C=S

| product | reaction energy (kcal/mol) |
|---|---|
| O/C(=C\C[C@@]1(O)O[C@@H]1C=S)CCl | -22 ± 1 |

* * *

ClC1(Cl)NN1.NN1C=C1Cl

| product | reaction energy (kcal/mol) |
|---|---|
| ClC1=NN1.N[NH+]1C=C1Cl.[Cl-] | 12 ± 1 |

* * *

C#C/C(C)=C\NC

| product | reaction energy (kcal/mol) |
|---|---|
| C=C=C(C)/C=N/C | -3 ± 1 |

* * *

CC(=O)CO[C@@]1(C)C[C@H]1C

| product | reaction energy (kcal/mol) |
|---|---|
| C=C(C)C(C)OCC(C)=O | -8 ± 1 |
| C=C(C)CC.CC(=O)C=O | 2 ± 1 |
| C=C(O)CO[C@@]1(C)C[C@H]1C | 10 ± 1 |
| CC(=O)COC(C)=C(C)C | -9 ± 1 |
| C=CC(C)(C)OCC(C)=O | -6 ± 1 |

* * *

O=C=CN1CCN1

| product | reaction energy (kcal/mol) |
|---|---|
| O=C1C=NCCN1 | -72 ± 1 |
| C=C.O=C1C=NN1 | 7 ± 1 |
| C#CO.C1=NNC1 | 41 ± 1 |